Computed reactions and their energies (gas phase, electronic energies; reactants and products apart; closed-shell steps only)

Reactions of COCCCCOC

| product | reaction energy (kcal/mol) |
|---|---|
| C=CCCOC.CO | +17.2 ± 0.3 |
| CO.COC1CCC1 | +18.3 ± 0.3 |
| C=C.COCCOC | +27.8 ± 0.3 |
| CO/C=C\CCOC.[H][H] | +34.0 ± 0.3 |

* * *

Reactions of C[C@H]1CC[Si@H]2O[C@@H]12

| product | reaction energy (kcal/mol) |
|---|---|
| CC1CC[Si-]=[O+]C1 | -8.0 ± 0.5 |
| C=C(C)CC[SiH]=O | -2.7 ± 0.5 |
| CC1[CH-][O+]=[SiH]CC1 | +28.0 ± 0.5 |
| C[C@H]1CC=[SiH][C@H]1O | +36.0 ± 0.5 |
| CC1CC=[SiH]OC1 | +4.6 ± 0.5 |

* * *

Reactions of C=N/C(Cl)=C/NN

| product | reaction energy (kcal/mol) |
|---|---|
| C=NC(Cl)[C]NN | +31.8 ± 0.5 |
| C=N/C(Cl)=[C-]/N[NH3+] | +66.0 ± 0.5 |

* * *

Reactions of C=C(C#N)SC

| product | reaction energy (kcal/mol) |
|---|---|
| C=C=C=N.C=S | +66.0 ± 0.4 |
| CC1(C#N)CS1 | -4.1 ± 0.4 |

* * *

Reactions of C=Nc1ccsn1.CC1=CSC1

| product | reaction energy (kcal/mol) |
|---|---|
| C[C@]12CS[C@H]1CN=C1C=CSN12 | -27.8 ± 0.8 |
| C=NC1=C[C@H]2SN1[C@]1(C)CS[C@H]21 | +1.2 ± 0.8 |
| C=N[C@]1([C@@H]2SCC2=C)C=CSN1 | +7.2 ± 0.8 |
| C=NC1=NSC[C@H]1[C@H]1SC=C1C | -6.7 ± 0.8 |

* * *

Reactions of CC#CCCC

| product | reaction energy (kcal/mol) |
|---|---|
| C=C.C=C=CC | +29.4 ± 0.3 |
| C=C=C=CCC.[H][H] | +45.9 ± 0.2 |
| C/C=C1\CC1C | +6.9 ± 0.2 |

* * *

Reactions of C=C1S[C@H](C)[C@@]1(N)CC

| product | reaction energy (kcal/mol) |
|---|---|
| C=CC(N)(CC)C(C)=S | +6.6 ± 0.6 |
| CC[C@@]12N[C@]1(C)S[C@@H]2C | +10.6 ± 0.6 |
| C=C1S[C@H](C)[C@@]1([NH3+])[CH-]C | +75.5 ± 0.6 |
| C=C1SCCC1(N)CC | -12.2 ± 0.6 |
| C=C(SCC)C(=N)CC | +0.6 ± 0.6 |

* * *

Reactions of CC1(F)C=C1N.OP1C2CN21

| product | reaction energy (kcal/mol) |
|---|---|
| C[C@]1(F)[C@@H](N)[C@@H]1OP1[C@@H]2CN21 | -19.2 ± 0.8 |